Addition, calculated barrier (gas phase, no zero-point energy; relative to separate molecules; closed-shell steps only; machine-learned potential)

(barrier; kcal/mol)
C#C/C=N\C.C1=CCC=C1>>C#CC(NC)C1C=CC=C1  20.1 ± 0.7
BrC1=NNCC1.CC(S)CS>>C[C@H](S)CS[C@]1(Br)CCNN1  42.3 ± 0.8
C=NCc1ccc(Cl)cc1.N>>C=NCC1=CCC(N)(Cl)C=C1  70.3 ± 0.8
C/N=C\[SiH3].[N-]=[N+]=N>>C/N=C\[SiH2]NN=N  26.1 ± 0.5
C=NCC(F)(F)F.c1c[nH]cn1>>FC(F)(F)/C=N\CC1CN=CN1  42.4 ± 0.8
C/N=C\C#N.N>>CN(N)C=C=N  70.6 ± 0.5
C/N=C/[N+](=O)[O-].[SiH4]>>CN([SiH3])/C=[N+](/[O-])O  40.0 ± 2.1
C=CSC(=S)Br.CN/C(O)=C/F>>C=CS[C@]([S-])(Br)[C@@H](F)/C(O)=[NH+]/C  3.2 ± 0.8
CSC1C=CS1.CSCOSS>>CSCOSS[C@H]1C[C@H](SC)S1  31.2 ± 0.8
C=CO.C=NCC(F)F>>O=CCCNCC(F)F  14.6 ± 0.6
C=CC/C=N/C.C=COC>>C/N=C/C=C/CC(C)OC  35.4 ± 0.7
C#N.C=CCCN=C>>C=NC/C=C/CC=N  34.9 ± 0.6
C=NCc1ccco1.Oc1ccccc1>>C=NC[C@H]1OC=C[C@@H]1[C@H]1C=CC=CC1=O  38.8 ± 1.1
C=NCBr.c1cc[nH]c1>>Br/C=N/CC1CC=CN1  41.8 ± 0.6
BC.C=NCc1ccc(C)cc1>>C=NCC1=CCC(C)=CC1BC  37.1 ± 0.9